[1,2] hydrogen shift, calculated (electronic energies, gas phase; closed-shell steps only)

barrier, reaction energy in eV
CN1BN1 → C[NH+]1[BH-]=N1: 1.37 ± 0.01, 0.02 ± 0.01
OCSCN(O)CO → [O-][NH+](CO)CSCO: 1.83 ± 0.03, 0.38 ± 0.02
C[C@@H](N)[C@@](C)(CN)SS → CC(N)C(C)(CN)[SH]=S: 1.94 ± 0.03, 0.86 ± 0.03
CC1OC=C1O → CC1=[O+][CH-]C1O: 2.80 ± 0.01, 1.99 ± 0.09
C=NCC1=C(C)B1 → C=[NH+]/C=C1[BH-]=C/1C: 2.82 ± 0.02, 0.78 ± 0.02
CCC/C(=N\N)C(C)=O → CCC/C([NH+]=N)=C(/C)[O-]: 2.88 ± 0.03, 0.75 ± 0.03
C=NCC(=C)/C(C)=N/C → C=[NH+][CH-]C(=C)/C(C)=N/C: 2.97 ± 0.03, 0.81 ± 0.03
C[C@@H]1C=NC[Si@@H]1N → C[C@@H]1[C]NC[Si@@H]1N: 3.36 ± 0.02, 1.41 ± 0.02
NCC1=NCCC1 → NCC1=[NH+][CH-]CC1: 3.40 ± 0.02, 1.66 ± 0.02
CSc1csnc1C → CSc1[c-][sH+]nc1C: 3.58 ± 0.02, 3.09 ± 0.02
O=Cc1cccs1 → O=CC1=[SH]#CC=C1: 3.90 ± 0.02, 3.55 ± 0.02
N=CCN(O)C1CO1 → N=CC[NH+]([O-])C1CO1: 4.59 ± 0.09, 0.96 ± 0.02